Lowest calculated barriers found (electronic energies, gas phase; products apart; machine-learned potential, ±0.5 kcal/mol)

Reactions of N[C@]1([SiH3])C(=S)[C@H]1O
  [NH2+]=C([SiH3])/C([S-])=C/O   barrier 4 kcal/mol; ΔE -34 kcal/mol
  [NH2+]=C([SiH3])/C([S-])=C\O   barrier 7 kcal/mol; ΔE -20 kcal/mol
  NC1=CC1=S.O[SiH3]   barrier 25 kcal/mol; ΔE -21 kcal/mol
  [NH2+]=C1[SiH2][C@H]([S-])[C@H]1O   barrier 33 kcal/mol; ΔE 6 kcal/mol
  N/C([SiH3])=C(\O)C=S   barrier 50 kcal/mol; ΔE -41 kcal/mol